Computed reactions and their energies (electronic energies, gas phase; reactants and products apart; ±2 kJ/mol)

C/C=C(Br)/C(C)=N/N

| product | reaction energy (kJ/mol) |
|---|---|
| CC1=C(Br)C(C)N1N | +79 |
| Br.CC=C=C(C)N=N | +155 |
| C=C/C(Br)=C(/C)NN | +52 |

C=CN/C(N)=C/C

| product | reaction energy (kJ/mol) |
|---|---|
| C/C=[NH+]\C([NH-])=C\C | +142 |
| C=C[N-]/C([NH3+])=C/C | +178 |
| C/C=N/C(N)=C/C | -17 |
| CC#CN.CC=N | +154 |
| CC1CCN=C1N | -108 |
| CC1CCNC1=N | -103 |

NC1=CCCP1.SC[C@@H]1C[C@H]1Br

| product | reaction energy (kJ/mol) |
|---|---|
| N[C@]1(SC[C@@H]2C[C@H]2Br)CCCP1 | -75 |